Computed reactions and barriers (gas phase, electronic energies; from a machine-learned potential, ±2 kJ/mol)

O=C1NCC([OH:2])=[N:1]1 → O=C1NCC(=[O:2])[NH:1]1 ([1,3] hydrogen shift): broken O2–H3; formed N1–H3; energy change -65 kJ/mol, barrier 172 kJ/mol

OC1=NC(=[O:1])[NH:2]C1 → OC1=NC([OH:1])=[N:2]C1 ([1,3] hydrogen shift): broken N2–H3; formed O1–H3; energy change 47 kJ/mol, barrier 227 kJ/mol

O=[C:1]1N=[C:2](O)[CH2:3][NH:4]1 → O=[C:1]=N[CH:2](O)[CH:3]=[NH:4] (rearrangement): broken C1–N4, C3–H5; formed C2–H5; energy change 108 kJ/mol, barrier 233 kJ/mol

O=C1N=[C:1]([OH:2])[CH2:3]N1 → O=C(N=[C:1]=[O:2])N[CH3:3] (rearrangement): broken C1–C3, O2–H4; formed C3–H4; energy change -7 kJ/mol, barrier 358 kJ/mol

O=[C:1]1[N:2]=C(O)C[NH:3]1 → O=[C:1]=[N:3]CC(O)=[NH:2] (rearrangement): broken C1–N2, N3–H4; formed N2–H4; energy change 50 kJ/mol, barrier 383 kJ/mol

O=C1N=[C:1](O)[CH2:2][NH:3]1 → O=C(/N=[CH:1]/O)[N:3]=[CH2:2] (rearrangement): broken C1–C2, N3–H4; formed C1–H4; energy change 122 kJ/mol, barrier 520 kJ/mol